Lowest calculated barriers found (electronic energies, gas phase; products apart; closed-shell steps only; ±3 kJ/mol)

reactant: C/N=C1\C(C)CCC1(C)C
product: C.C=NC1=CCCC1(C)C
reaction energy: +89 kJ/mol
barrier: 333 kJ/mol

reactant: S=CC1(/C=C/NN=S)CO1
product: S=CC1(/C=C/N=N/S)CO1
reaction energy: -11 kJ/mol
barrier: 137 kJ/mol

reactant: S=CC1(/C=C/NN=S)CO1
product: OCC(=C=CNN=S)C=S
reaction energy: +2 kJ/mol
barrier: 275 kJ/mol